Isomers by computed energy, kcal/mol (electronic energies, gas phase; best shapes found; from a machine-learned potential, ±0.5 kcal/mol)

isomer,energy
C/C=C/C=C\C#N,0
C[C@@H]1C=C[C@@H]1C#N,14
C/C=C/C=C=C=N,40
CC1C=CC=C=N1,48
C[C@@H]1N=C2C=C[C@H]21,74

---

isomer,energy
C/C=C(\C)C(=O)C(C)=O,0
C=C(O)C(=O)/C(C)=C/C,5
C/C=C(\C)C1(O)CC1=O,39
C=C[C@@]1(C)C(=O)[C@]1(C)O,41

---

isomer,energy
C/N=C(/C)C(C)OC,0
CO/C=C(/C)N(C)C,14
[CH2-]/[N+](C)=C(/C)COC,40
[CH2-]/[O+]=C/C(C)N(C)C,64
[CH2-]/C(=C/OC)[NH+](C)C,70

---

isomer,energy
CC/C=C\C=N\C,0
C=C/C=C\N(C)C,12
CN(C)C1C=CC1,24

---

isomer,energy
C[Si](C)(C)C/C=C\c1cccs1,0
C/C(=C\c1cccs1)[Si](C)(C)C,1
C=C(/C=C1\CC=CS1)[Si](C)(C)C,21
C=C=CC(=S)/C=C(\C)[Si](C)(C)C,47

---

isomer,energy
CC(=S)C(C)CC#N,0
CSC1=CCC(=N)C1,4
CS/C(C)=C/CC#N,8

---

isomer,energy
C=C(C)/C=C(\C)C#CC,0
C=C(C#CC)C=C(C)C,0
CC#CC1(C)C=C(C)C1,9
CC=C=C(C)C1C=C1C,33

---

isomer,energy
C/C(=C\CC(=O)O)C(F)(F)F,0
C/C(=C\C=C(O)O)C(F)(F)F,19
C=C(C1CC1(O)O)C(F)(F)F,37

---

isomer,energy
CC(=S)C(C)CF,0
C[C@@H](CF)[C@H]1CS1,2
C[C@@H](CF)[C@@H]1CS1,2
C=C(S)C(C)CF,5
C[C@@H]1C[C@]1(S)CF,11

---

isomer,energy
C[Si](C)(Cl)Cc1ccncc1,0
C[Si@@]1(Cl)CC2=CCN=C[C@@H]2C1,23
C[Si@@]1(Cl)CC2=C[C@H](C1)N=CC2,58
C[Si](C)(Cl)CC1=C=CN=CC1,75